Lowest calculated barriers found (electronic energies, gas phase; relative to separate molecules; machine-learned potential, ±4 kJ/mol)

reaction, barrier, reaction energy (kJ/mol)
C1SN=C2SC12.O=C(O)C(O)F >> O=C(OC1=NSC[C@H]1S)[C@H](O)F  165  -182